Computed reactions and barriers (electronic energies, gas phase; relative to separate molecules; from a machine-learned potential, ±4 kJ/mol)

C[C:2]#CC1=[N:3]C1.O=N[C@H]1[C@@H]2O[C@H:1]12>>C[C:2](=C=C1C[NH:3]1)[C@:1]12O[C@H]1[C@@H]2N=O
broken C1-H4; formed C1-C2, H4-N3
Ea = 221 kJ/mol, ΔE -99 kJ/mol